Computed barriers and reaction energies (gas phase, no zero-point energy; products apart; machine-learned potential)

FC(=[CH2:1])[NH:2][CH2:3]C=[NH:4]>>FC([CH2:1][NH:4]C=[CH2:3])=[NH:2]
broken N2-C3; formed C1-N4
barrier 169 ± 2 kJ/mol; ΔE -26 ± 2 kJ/mol

C=[C:1]([F:2])[NH:3]CC=N>>C=[C:1]=[N:3]CC=N.[FH:2]
broken C1-F2, N3-H4; formed F2-H4
barrier 252 ± 2 kJ/mol; ΔE 83 ± 2 kJ/mol

N=CC[NH:2]C(F)=[CH2:1]>>N=CC/[N:2]=C(\F)[CH3:1]
broken N2-H3; formed C1-H3
barrier 254 ± 2 kJ/mol; ΔE -49 ± 2 kJ/mol

F[C:2](NCC=[NH:3])=[CH2:1]>>F[C:2]1([CH3:1])NCC=[N:3]1
broken N3-H4; formed C1-H4, C2-N3
barrier 268 ± 2 kJ/mol; ΔE -94 ± 2 kJ/mol

FC(=[CH2:1])[NH:2]C[CH:3]=[NH:4]>>FC1=[N:2]C[CH:3]([NH2:4])[CH2:1]1
broken N2-H5; formed C1-C3, N4-H5
barrier 275 ± 9 kJ/mol; ΔE -87 ± 2 kJ/mol

N=[CH:4][CH2:3][NH:2]C(F)=[CH2:1]>>FC([CH3:1])=[NH:2].N=[C:4]=[CH2:3]
broken N2-C3, C4-H5; formed C1-H5
barrier 290 ± 2 kJ/mol; ΔE 46 ± 2 kJ/mol